Computed reactions and their energies (gas phase, no zero-point energy; closed-shell steps only; machine-learned potential, ±0.5 kcal/mol)

Reactions of C=C/C(O)=C(\N)Cl

| product | reaction energy (kcal/mol) |
|---|---|
| C/C=C(/O)C(=N)Cl | -8 |
| NC1(Cl)CC=C1O | 5 |

Reactions of COC(C)OC(=S)OCON

| product | reaction energy (kcal/mol) |
|---|---|
| COC(C)OC(=S)NOCO | -6 |